Calculated reactions (gas phase, electronic energies; ±0.6 kcal/mol)

reaction, barrier (kcal/mol)
C/C=C(/SC=N)C(O)F -> C/C=C(\C=O)SC=N.F | 45.0